Isomers, calculated energies in kJ/mol (electronic energies, gas phase; best shapes found; from a machine-learned potential)

COC(=O)CNC(N)=O < COC(=N)NCC(=O)O < COC1(N)NCC(=O)O1
0, 71 ± 3, 85 ± 3

---

C=C1C(=N)PSN1N < N/N=C1\CNC12PS2 < N/N=C1/CNC1=[PH]=S < N/N=C1\CNC1=[PH]=S < NN1SPC2=C1CN2
0, 30 ± 2, 50 ± 2, 59 ± 2, 109 ± 2

---

C=NB(NC(Cl)CF)C(C)=O < C=N[BH-](/[NH+]=C(/Cl)CF)C(C)=O < C=NB([NH2+][C-](Cl)CF)C(C)=O
0, 123 ± 3, 287 ± 3

---

C[C@@H]1CC=CO[C@H]1C < C=CC(C)CCC=O < C/C=C(\C)C/C=C\O < C=CC(C)C/C=C\O
0, 41 ± 1, 56 ± 1, 71 ± 1